Computed reactions and barriers (gas phase, no zero-point energy; products apart; closed-shell steps only; machine-learned potential, ±0.6 kcal/mol)

reactant: CC(CO)CCC(=[CH2:1])[NH2:2]
product: CC(CO)CCC([CH3:1])=[NH:2]
bonds: broken N2–H3; formed C1–H3
barrier: 65.0 kcal/mol
reaction energy: -3.9 kcal/mol

reactant: C=C(N)CC[CH:1](C)[CH2:2][OH:3]
product: C=C(N)CC[C:1](C)=[CH2:2].[OH2:3]
bonds: broken C1–H4, C2–O3; formed O3–H4
barrier: 73.7 kcal/mol
reaction energy: 9.9 kcal/mol

reactant: CC(CO)CCC(=[CH2:1])[NH2:2]
product: CC(CO)CCC(=[CH-:1])[NH3+:2]
bonds: broken C1–H3; formed N2–H3
barrier: 77.0 kcal/mol
reaction energy: 72.3 kcal/mol

reactant: C=C(N)CC[CH:1](C)[CH2:2][OH:3]
product: C=C(N)CC[CH2:1]C.[CH2:2]=[O:3]
bonds: broken C1–C2, O3–H4; formed C1–H4
barrier: 92.8 kcal/mol
reaction energy: 20.0 kcal/mol

reactant: C=[C:1]([NH2:2])[CH2:3]CC(C)CO
product: C=[C:1]=[NH:2].CC(CO)C[CH3:3]
bonds: broken C1–C3, N2–H4; formed C3–H4
barrier: 108.7 kcal/mol
reaction energy: 29.8 kcal/mol

* * *

reactant: C=C(C)C1=C(CF)[CH2:1][CH2:2]1
product: C=C(C)C(C(CF)=[CH2:1])=[CH2:2]
bonds: broken C1–C2
barrier: 36.5 kcal/mol
reaction energy: -2.6 kcal/mol

reactant: CC(C1=[C:2](CF)CC1)=[CH2:1]
product: CC1=C2CC[C:2]2(CF)[CH2:1]1
bonds: formed C1–C2
barrier: 57.1 kcal/mol
reaction energy: 30.0 kcal/mol

reactant: CC(C1=C([CH2:2][F:3])CC1)=[CH2:1]
product: C/C(=C1/CCC1=[CH2:2])[CH2:1][F:3]
bonds: broken C2–F3; formed C1–F3
barrier: 76.3 kcal/mol
reaction energy: 1.3 kcal/mol

* * *

reactant: CC(=S)C1=C[C@@H:1](C)[C@H:2]1C
product: CC(=S)C(/C=[CH:1]/C)=[CH:2]/C
bonds: broken C1–C2
barrier: 34.9 kcal/mol
reaction energy: -3.9 kcal/mol

reactant: CC(=S)C1=C[C@@H:1](C)[C@H:2]1C
product: CC(=S)C(/C=[CH:1]\C)=[CH:2]\C
bonds: broken C1–C2
barrier: 38.1 kcal/mol
reaction energy: -1.9 kcal/mol